Calculated relative energies of isomers, kcal/mol (electronic energies, gas phase; best shapes found)

isomer,energy
CN(C)C(=O)CS,0.0
C/N=C(\CS)OC,17.6 ± 0.5
CN(C)/C(O)=C\S,25.4 ± 0.5
C[NH+](C)/C([O-])=C\S,29.8 ± 0.5

isomer,energy
CN(CCC#N)C(=O)COC(F)(F)F,0.0
C/N=C(\COC(F)(F)F)OCCC#N,18.3 ± 1.0
CN(CC=C=N)C(=O)COC(F)(F)F,28.3 ± 1.0
CN1CC=C=NC1(O)COC(F)(F)F,63.0 ± 1.0

isomer,energy
O=C1OCCNC1O,0.0
O=C1OCCC1NO,26.4 ± 0.6
O=C1ONC1CCO,41.4 ± 0.6
O=C1OCCC1[NH2+][O-],46.3 ± 0.6
ONC1=C(O)OCC1,49.8 ± 0.6
O[C@]12OCC[C@@H]1NO2,87.8 ± 0.6

isomer,energy
CN(CC(N)=O)C(=O)COC(F)(F)F,0.0
CN1C[C@H](N)O[C@H](OC(F)(F)F)C1=O,14.2 ± 1.0
CN(CC(=N)O)C(=O)COC(F)(F)F,14.7 ± 1.0

isomer,energy
CN(C)C(=O)CCF,0.0
CN(C)CCC(=O)F,2.7 ± 0.6
C/N=C(\CCF)OC,18.0 ± 0.6
CN1CC1(O)CCF,32.9 ± 0.6
C[NH+](C)/C([O-])=C/CF,35.4 ± 0.6
CN(C)[C@]1(O)C[C@@H]1F,38.6 ± 0.6

isomer,energy
CC(=O)N(C)CCl,0.0
CO/C(C)=N/CCl,18.3 ± 0.5
C/N=C(\C)OCCl,19.4 ± 0.5
C=C(O)N(C)CCl,22.1 ± 0.5
CC1(O)CN1CCl,34.3 ± 0.5